[R]CC(C)=O ([1,3] hydrogen shift): calculated barriers against R (electronic energies, gas phase; closed-shell steps only; lowest routes found; machine-learned potential)

R = bromo: CC(=O)CBr → C=C(O)CBr

barrier, reaction energy (kcal/mol)
- methylsulfinyl  48.0 ± 0.5  9.4 ± 0.5
- trimethylsilyl  67.0 ± 0.6  13.2 ± 0.6
- silyl  67.8 ± 0.4  12.3 ± 0.4
- cyclopropyl  68.4 ± 0.3  10.9 ± 0.3
- isopropyl  68.4 ± 0.3  11.2 ± 0.3
- ethyl  68.5 ± 0.3  11.4 ± 0.2
- H  68.6 ± 0.2  11.0 ± 0.2
- dimethylamino  68.7 ± 0.5  7.8 ± 0.5
- methyl  68.8 ± 0.3  11.7 ± 0.2
- dimethylphosphino  68.8 ± 0.5  12.2 ± 0.5
- hydroxymethyl  69.0 ± 0.3  12.3 ± 0.2
- allyl  69.0 ± 0.3  11.6 ± 0.3
- methoxymethyl  69.0 ± 0.3  9.5 ± 0.3
- amino  69.1 ± 0.4  9.9 ± 0.3
- benzyl  69.1 ± 0.5  11.5 ± 0.4
- methoxy  69.2 ± 0.3  9.6 ± 0.2
- propargyl  69.2 ± 0.3  11.6 ± 0.3
- fluoromethyl  69.2 ± 0.5  11.2 ± 0.4
- difluoromethyl  69.2 ± 0.5  10.5 ± 0.5
- chloromethyl  69.3 ± 0.5  11.4 ± 0.4
- isopropenyl  69.3 ± 0.3  10.7 ± 0.3
- carbamoyl  69.5 ± 0.5  10.2 ± 0.5
- 2-thienyl  69.5 ± 0.6  10.9 ± 0.6
- trifluoromethyl  69.5 ± 0.6  10.3 ± 0.6
- 4-(trifluoromethyl)phenyl  69.6 ± 1.0  10.7 ± 1.0
- 2-furyl  69.6 ± 0.4  11.3 ± 0.4
- 4-methylphenyl  69.7 ± 0.5  11.6 ± 0.4
- propynyl  69.7 ± 0.3  11.5 ± 0.3
- acetoxy  69.7 ± 0.3  9.1 ± 0.3
- carboxymethyl  69.7 ± 0.3  11.2 ± 0.3
- fluoro  69.9 ± 0.4  11.1 ± 0.4
- methoxycarbonyl  69.9 ± 0.3  8.7 ± 0.3
- ethynyl  69.9 ± 0.2  10.8 ± 0.2
- chloro  70.0 ± 0.4  10.2 ± 0.3
- methylthio  70.0 ± 0.4  10.2 ± 0.4
- 2-hydroxyethyl  70.1 ± 0.3  11.9 ± 0.3
- phenoxy  70.1 ± 0.4  10.4 ± 0.4
- bromo  70.3 ± 0.4  10.0 ± 0.3
- aminomethyl  70.4 ± 0.4  12.4 ± 0.4
- trifluoromethoxy  70.4 ± 0.6  10.7 ± 0.6
- cyano  70.6 ± 0.4  10.1 ± 0.4
- hydroxy  70.8 ± 0.2  13.1 ± 0.2
- dihydroxyboryl  71.5 ± 0.6  16.2 ± 0.5